Isomers by computed energy, eV (gas phase, electronic energies; best shapes found; machine-learned potential, ±0.03 eV)

isomer,energy
C=CC1=C(C#CC#N)SC1,0.00
C=CC(=C)C(=S)C#CC#N,0.27
N#CC1=C=C2SCC2=CC1,0.63